Lowest calculated barriers found (gas phase, electronic energies; relative to the pair in contact; products in contact)

CC(Br)c1ccc(C(F)(F)F)cc1.[N-]=[N+]=[N-]
1. CC(N=[N+]=[N-])c1ccc(C(F)(F)F)cc1.[Br-]; barrier 11.9 ± 1.1 kcal/mol; ΔE -18.4 ± 1.2 kcal/mol  (substitution at carbon)
2. C=Cc1ccc(C(F)(F)F)cc1.[Br-].[N-]=[N+]=N; barrier 23.2 ± 1.1 kcal/mol; ΔE 5.1 ± 1.2 kcal/mol  (loss of bromide)
3. C[C@H](Br)C1=CC=C(C(F)(F)F)[C@H]2N=N[N-][C@@H]12; barrier 38.6 ± 1.1 kcal/mol; ΔE 30.3 ± 1.1 kcal/mol  ([3+2] cycloaddition)
4. CN=[N+]=[N-].FC(F)(F)c1ccc([CH-]Br)cc1; barrier 87.9 ± 1.1 kcal/mol; ΔE 38.4 ± 1.1 kcal/mol  (substitution at carbon)


COC(C)Br.[N-]=[N+]=[N-]
1. COC(C)N=[N+]=[N-].[Br-]; barrier 7.9 ± 0.7 kcal/mol; ΔE -16.8 ± 0.7 kcal/mol  (substitution at carbon)
2. C=COC.[Br-].[N-]=[N+]=N; barrier 16.3 ± 0.7 kcal/mol; ΔE -0.6 ± 0.6 kcal/mol  (loss of bromide)
3. CC=O.CN=[N+]=[N-].[Br-]; barrier 54.1 ± 0.6 kcal/mol; ΔE -14.7 ± 0.7 kcal/mol  (loss of bromide)


BrCCc1ccccc1.[N-]=[N+]=[N-]
1. [Br-].[N-]=[N+]=NCCc1ccccc1; barrier 11.9 ± 1.0 kcal/mol; ΔE -18.4 ± 0.9 kcal/mol  (substitution at carbon)
2. C=Cc1ccccc1.[Br-].[N-]=[N+]=N; barrier 21.2 ± 0.9 kcal/mol; ΔE -11.0 ± 0.8 kcal/mol  (loss of bromide)
3. BrCCC1=CC=C[C@H]2[N-]N=N[C@@H]12; barrier 41.8 ± 0.8 kcal/mol; ΔE 32.0 ± 0.8 kcal/mol  ([3+2] cycloaddition)
4. BrCCC1=C[C@H]2N=N[N-][C@H]2C=C1; barrier 48.1 ± 0.9 kcal/mol; ΔE 38.6 ± 0.9 kcal/mol  ([3+2] cycloaddition)


CC(Br)c1ccc([N+](=O)[O-])cc1.[BH4-]
1. B.CCc1ccc([N+](=O)[O-])cc1.[Br-]; barrier 17.1 ± 0.9 kcal/mol; ΔE -16.9 ± 1.0 kcal/mol  (loss of bromide)
2. B.C/C=C1\C=CC([N+](=O)[O-])=CC1.[Br-]; barrier 29.2 ± 0.9 kcal/mol; ΔE 15.7 ± 1.0 kcal/mol  (loss of bromide)
3. CC(Br)c1ccc(N=O)cc1.[BH3-]O; barrier 34.5 ± 2.2 kcal/mol; ΔE -30.9 ± 0.9 kcal/mol


CS(=O)(=O)CCBr.[BH4-]
1. B.CCS(C)(=O)=O.[Br-]; barrier 15.0 ± 0.7 kcal/mol; ΔE -24.6 ± 0.8 kcal/mol  (loss of bromide)
2. B.CCBr.CS(=O)[O-]; barrier 40.4 ± 0.6 kcal/mol; ΔE 4.7 ± 0.6 kcal/mol
3. [BH3-]CS(=O)(=O)CCBr.[H][H]; barrier 51.5 ± 0.7 kcal/mol; ΔE -5.1 ± 0.6 kcal/mol


Fc1ccc(CCBr)cc1.[BH4-]
1. B.CCc1ccc(F)cc1.[Br-]; barrier 14.9 ± 0.9 kcal/mol; ΔE -18.3 ± 0.9 kcal/mol  (loss of bromide)
2. [BH3-]C1C=C(CCBr)CC=C1F; barrier 55.4 ± 0.8 kcal/mol; ΔE 4.3 ± 0.8 kcal/mol  (addition)
3. B.C=C.Fc1ccccc1.[Br-]; barrier 77.7 ± 0.8 kcal/mol; ΔE 5.0 ± 0.9 kcal/mol
4. F[BH2-]c1ccc(CCBr)cc1.[H][H]; barrier 103.3 ± 2.1 kcal/mol; ΔE -37.7 ± 0.8 kcal/mol